Computed reactions and barriers (gas phase, no zero-point energy; products apart)

reactant: C/C(O)=[C:1](/OCN)P[SH:2]
product: CC(=[OH+])[CH:1](OCN)P[S-:2]
bonds: broken S2–H3; formed C1–H3
reaction energy: +14.6 ± 0.7 kcal/mol
barrier: 41.3 ± 0.6 kcal/mol

reactant: C/C(O)=C(\PS)[O:1][CH2:2][NH2:3]
product: C/C(O)=C(\PS)[OH:1].[CH2:2]=[NH:3]
bonds: broken O1–C2, N3–H4; formed O1–H4
reaction energy: +18.5 ± 0.6 kcal/mol
barrier: 43.4 ± 0.6 kcal/mol

reactant: C/[C:1](O)=C(\PS)[O:2][CH2:3][NH2:4]
product: C[CH:1](O)C(PS)=[O:2].[CH2:3]=[NH:4]
bonds: broken O2–C3, N4–H5; formed C1–H5
reaction energy: +15.7 ± 0.6 kcal/mol
barrier: 45.5 ± 0.6 kcal/mol

reactant: C/C(=C(\PS)[O:2][CH2:3]N)[OH:1]
product: CC(C(PS)=[O:2])=[O:1].N[CH3:3]
bonds: broken O1–H4, O2–C3; formed C3–H4
reaction energy: +6.7 ± 0.6 kcal/mol
barrier: 53.0 ± 2.1 kcal/mol

---

reactant: C=C=C=C(C[SH:3])[CH:1]=[NH:2]
product: C=C=C=C1C[S:3][CH:1]1[NH2:2]
bonds: broken S3–H4; formed C1–S3, N2–H4
reaction energy: +4.6 ± 0.6 kcal/mol
barrier: 40.9 ± 0.6 kcal/mol

reactant: C=[C:1]=C=[C:2](C=N)[CH2:3][SH:4]
product: C=[CH:1]C#[C:2]C=N.[CH2:3]=[S:4]
bonds: broken C2–C3, S4–H5; formed C1–H5
reaction energy: +24.2 ± 0.6 kcal/mol
barrier: 44.5 ± 0.6 kcal/mol

reactant: C=[C:1]=[C:2]=C(C=N)C[SH:3]
product: C=[CH:1][C:2]1=C(C=N)C[S:3]1
bonds: broken S3–H4; formed C1–H4, C2–S3
reaction energy: -25.1 ± 0.6 kcal/mol
barrier: 45.5 ± 2.2 kcal/mol

reactant: N=C[C:2](=C=C=[CH2:1])C[SH:3]
product: N=C[C:2]1(C#C[CH3:1])C[S:3]1
bonds: broken S3–H4; formed C1–H4, C2–S3
reaction energy: -6.9 ± 0.6 kcal/mol
barrier: 48.9 ± 0.6 kcal/mol

reactant: SCC(=C=C=[CH2:1])C=[NH:2]
product: SCC1=C[NH:2][CH2:1]C#C1
bonds: formed C1–N2
reaction energy: +25.7 ± 0.6 kcal/mol
barrier: 58.2 ± 0.7 kcal/mol

---

reactant: C/C(N=[CH2:1])=[C:2](/C)Cl
product: CC1=N[CH2:1][C:2]1(C)Cl
bonds: formed C1–C2
reaction energy: -2.1 ± 0.5 kcal/mol
barrier: 34.8 ± 0.5 kcal/mol

reactant: C/C(N=[CH2:1])=C(\Cl)[CH3:2]
product: C/C(=N/[CH3:1])C(Cl)=[CH2:2]
bonds: broken C2–H3; formed C1–H3
reaction energy: +1.5 ± 0.5 kcal/mol
barrier: 37.2 ± 0.5 kcal/mol

reactant: C=[N:1]/C(C)=C(/Cl)[CH3:2]
product: C=[NH+:1][C-](C)C(Cl)=[CH2:2]
bonds: broken C2–H3; formed N1–H3
reaction energy: +21.4 ± 0.5 kcal/mol
barrier: 42.9 ± 0.5 kcal/mol

reactant: C=N/C(C)=[C:1](\[CH3:2])[Cl:3]
product: C=NC(C)=[C:1]=[CH2:2].[ClH:3]
bonds: broken C1–Cl3, C2–H4; formed Cl3–H4
reaction energy: +32.2 ± 0.5 kcal/mol
barrier: 70.3 ± 0.5 kcal/mol